Computed activation energies (gas phase, no zero-point energy; from a machine-learned potential)

# C=COC#CC

| product | barrier (kJ/mol) |
|---|---|
| C#C.CC=C=O | 197 ± 1 |
| C[C@]12[C]O[C@H]1C2 | 250 ± 1 |
| C=C=C1OC1C | 284 ± 1 |

# CC/C(=N/CNC(C)=O)OC

| product | barrier (kJ/mol) |
|---|---|
| CC/C(=[NH+]/C/N=C(/C)[O-])OC | 209 ± 3 |
| C.CCC(=O)/N=C/NC(C)=O | 273 ± 4 |
| C/C=C(\NCNC(C)=O)OC | 293 ± 3 |
| C=O.CC/C=N/CNC(C)=O | 355 ± 3 |
| C.C=C.CC(=O)NCN=C=O | 362 ± 3 |
| C.CC/C(=N/CN=C=O)OC | 373 ± 3 |